Lowest calculated barriers found (gas phase, no zero-point energy; relative to separate molecules; products apart, ions in contact; closed-shell steps only)

reaction, reaction energy, barrier (kcal/mol)
C#COC1=CN=C=NC1>>C#COC(=C)/C=N\C#N  -35 ± 1  16 ± 1
C#COC1=CN=C=NC1>>C#COc1cncnc1  -66 ± 1  58 ± 1
C#COC1=CN=C=NC1>>C#COC1C=N[C]N=C1  14 ± 1  66 ± 2
C#COC1=CN=C=NC1>>C#COC1=CC(=N)N=C1  -45 ± 1  68 ± 1
C=N[C@@](C)(F)[C@@H]1CO1>>C=NC(C)(F)C(C)=O  -26 ± 1  62 ± 2
C=N[C@@](C)(F)[C@@H]1CO1>>C=NC(C)(F)CC=O  -23 ± 1  63 ± 2
O/C(S)=C(\F)Cl>>FC(Cl)=C=S.O  24 ± 1  45 ± 1
O/C(S)=C(\F)Cl>>OC(=S)C(F)Cl  -17 ± 1  49 ± 1
O/C(S)=C(\F)Cl>>O=C=C(F)Cl.S  29 ± 1  54 ± 1
O/C(S)=C(\F)Cl>>O[C]C(F)(S)Cl  39 ± 1  61 ± 1
CC[C@@](O)(OC)[C@H](C)CF>>CCC(=O)C(C)CF.CO  9 ± 1  43 ± 1
CC[C@@](O)(OC)[C@H](C)CF>>CCC(=O)OC.CCCF  -5 ± 1  79 ± 1
CC[C@@](O)(OC)[C@H](C)CF>>CC.COC(=O)C(C)CF  -5 ± 1  80 ± 1
C[C@@]1(N)OCO[C@@H](N)O1>>C=O.CC(N)=O.NC=O  8 ± 1  33 ± 1
CC(Br)/C=C\O.NC1=CCOS1>>C/C=C/C=O.[Br-].[NH2+]=C1CCOS1  -15 ± 1  13 ± 1
CC(Br)/C=C\O.NC1=CCOS1>>CC(Br)/C=C\O.N=C1CCOS1  -8 ± 1  16 ± 1
CC(Br)/C=C\O.NC1=CCOS1>>C[C@@H](Br)C[C@@H](O)[C@@H]1COSC1=N  -32 ± 1  36 ± 1
CC(Br)/C=C\O.NC1=CCOS1>>C[C@@H](Br)[C@H](CO)[C@H]1COSC1=N  -28 ± 1  40 ± 1